Computed reactions, easiest found (gas phase, no zero-point energy; reactants and products apart; closed-shell steps only; ±0.7 kcal/mol)

FB(F)F.FC(F)CCBr

| product | barrier (kcal/mol) | reaction energy (kcal/mol) |
|---|---|---|
| F.FB(F)C(CBr)C(F)F | 67.7 | +33.3 |